Calculated barriers for different R in [R]CC(=O)F with acetylium (halogen transfer) (gas phase, electronic energies; relative to the pair in contact; products in contact; lowest routes found; machine-learned potential, ±0.7 kcal/mol)

R = vinyl: C=CCC(=O)F.CC#[O+] → C=CCC#[O+].CC(=O)F

| R | barrier (kcal/mol) | reaction energy (kcal/mol) |
|---|---|---|
| methylsulfonyl | 21 | +16 |
| mercapto | 15 | +3 |
| dimethylphosphino | 11 | -6 |
| acetyl | 18 | +5 |
| 2-furyl | 14 | -2 |
| carbamoyl | 22 | +11 |
| trifluoromethyl | 18 | +7 |
| vinyl | 13 | -3 |
| ethyl | 11 | -4 |
| isopropyl | 11 | -6 |
| cyano | 25 | +16 |
| difluoromethyl | 17 | +4 |
| cyclopropyl | 12 | -5 |
| 4-chlorophenyl | 13 | -3 |
| methoxymethyl | 12 | -3 |